Computed barriers and reaction energies (gas phase, electronic energies; products apart)

CCC[CH:1](C1=[N:4]C1)[S:2][CH3:3] → CCC/[CH:1]=C1\C[NH:4]1.[S:2]=[CH2:3] (fragmentation): broken C1–S2, C3–H5; formed N4–H5; ΔE = 33.7 ± 0.6 kcal/mol; Ea = 40.8 ± 0.6 kcal/mol

CCC[CH:1](SC)[C:2]1=[N:3][CH2:4]1 → CCC[CH:1](SC)[CH2:4][C:2]#[N:3] (rearrangement): broken C1–C2, N3–C4; formed C1–C4; ΔE = -38.5 ± 0.6 kcal/mol; Ea = 56.4 ± 2.1 kcal/mol

CS[CH:3](C1=[N:4]C1)[CH2:2][CH2:1]C → CS/[CH:3]=C1\C[NH:4]1.C[CH:1]=[CH2:2] (loss of propene): broken C1–H5, C2–C3; formed N4–H5; ΔE = 31.3 ± 0.6 kcal/mol; Ea = 59.3 ± 0.7 kcal/mol

CCC[CH:1](C1=N[CH2:3]1)[S:2]C → CCC/[CH:1]=C1N=[CH:3]/1.C[SH:2] (loss of methanethiol): broken C1–S2, C3–H4; formed S2–H4; ΔE = 36.9 ± 0.6 kcal/mol; Ea = 64.6 ± 2.1 kcal/mol

CCC[CH:1](SC)[C:2]1=N[CH2:3]1 → CCC[CH:1](SC)[CH2:3][N+]#[C-:2] (rearrangement): broken C1–C2, C2–C3; formed C1–C3; ΔE = -16.0 ± 0.6 kcal/mol; Ea = 74.8 ± 0.7 kcal/mol

CCC[CH:1](SC)[C:2]1=N[CH2:3]1 → CCC[C:1](SC)=[C:2]=N[CH3:3] (rearrangement): broken C1–H4, C2–C3; formed C3–H4; ΔE = -8.3 ± 0.7 kcal/mol; Ea = 79.0 ± 0.6 kcal/mol

* * *

C[C@@]1(O)[N:1](C)[C@H:2]1[PH2:3] → CC(O)([NH:1]C)[CH:2]=[PH:3] (rearrangement): broken N1–C2, P3–H4; formed N1–H4; ΔE = -11.0 ± 0.5 kcal/mol; Ea = 42.0 ± 0.5 kcal/mol